Lowest calculated barriers found (gas phase, electronic energies; reactants and products apart; closed-shell steps only; from a machine-learned potential)

{"reactant": "CO[C@@]1([C@@H](O)Br)S[C@H]1C", "reactions_kcal_mol": [{"product": "Br.CO[C@@]1(C=O)S[C@H]1C", "barrier": 35.3, "reaction_energy": 13.7, "error": 0.7, "type": "loss of hydrogen bromide"}, {"product": "C=C[C@](S)(OC)[C@@H](O)Br", "barrier": 59.2, "reaction_energy": 7.8, "error": 0.6}, {"product": "CO[C@]1([C@@H](O)Br)CCS1", "barrier": 83.6, "reaction_energy": -0.2, "error": 2.1}]}


{"reactant": "CO/N=C(/C)N.COC(C)(S)S", "reactions_kcal_mol": [{"product": "C.CO/N=C(\\N)SC(C)(S)OC", "barrier": 95.2, "reaction_energy": 0.9, "error": 0.8}, {"product": "COC(C)(S)SC.CON[C]N", "barrier": 103.1, "reaction_energy": 35.7, "error": 0.8}]}


{"reactant": "CN1C[C@@]2(CO1)C[C@@]2(C)Cl", "reactions_kcal_mol": [{"product": "C=NC[C@@]1(CO)C[C@@]1(C)Cl", "barrier": 57.8, "reaction_energy": -25.6, "error": 0.7}, {"product": "CN1C[C@]12CO[C@](C)(Cl)C2", "barrier": 96.9, "reaction_energy": -33.4, "error": 2.1}]}


{"reactant": "C=C(C)C1(C[SiH3])ON1C", "reactions_kcal_mol": [{"product": "C=C(C)C(=C)ON(C)[SiH3]", "barrier": 35.6, "reaction_energy": -9.9, "error": 0.6}, {"product": "C=NOC(C[SiH3])=C(C)C", "barrier": 36.9, "reaction_energy": -9.7, "error": 0.6}, {"product": "C=NC(O)(C[SiH3])C(=C)C", "barrier": 48.8, "reaction_energy": -38.0, "error": 0.6}, {"product": "C=C(C)/C(=C/[SiH3])N(C)O", "barrier": 66.2, "reaction_energy": -5.8, "error": 0.6}]}